Easiest reactions found, calculated (gas phase, no zero-point energy; products apart; closed-shell steps only)

reaction, barrier, reaction energy (kcal/mol)
C=C1C(=O)OC1C>>C=C=CC.O=C=O,47.8 ± 0.3,-1.5 ± 0.3
C=C1C(=O)OC1C>>C=C=C=O.CC=O,61.2 ± 0.3,46.5 ± 0.3
CC[C@@](F)(OC)[C@H]1C=N1>>C/C=C(\OC)C1C=N1.F,52.8 ± 0.6,20.1 ± 0.6
CC[C@@](F)(OC)[C@H]1C=N1>>C=C[C@@](F)(OC)[C@H]1CN1,55.7 ± 0.6,-4.0 ± 0.6
CC[C@@](F)(OC)[C@H]1C=N1>>CC/C(OC)=C1C=N/1.F,56.8 ± 0.6,31.1 ± 0.6
CC[C@@](F)(OC)[C@H]1C=N1>>CCC1(F)C=NCCO1,80.6 ± 0.7,-39.2 ± 0.6
N[C@@]12CC[C@@](F)(C[C@@H]1O)C2>>N[C@]12C=C[C@](F)(CC1)C2.O,72.3 ± 0.7,20.8 ± 0.7
N[C@@]12CC[C@@](F)(C[C@@H]1O)C2>>C[C@]1(F)CC[C@](N)(C=O)C1,84.4 ± 0.7,2.5 ± 0.7
N[C@@]12CC[C@@](F)(C[C@@H]1O)C2>>N[C@@H]1CC[C@@](F)(CC=O)C1,88.1 ± 0.7,7.6 ± 0.7
N[C@@]12CC[C@@](F)(C[C@@H]1O)C2>>F.N[C@@]12CCC(=C[C@@H]1O)C2,90.7 ± 0.7,68.7 ± 0.7
N[C@@]12CC[C@@](F)(C[C@@H]1O)C2>>N=C1CCC(F)(CCO)C1,97.0 ± 0.7,9.1 ± 0.7